Addition, calculated (gas phase, electronic energies; relative to separate molecules; closed-shell steps only)

(reaction energy; kcal/mol)
C=C(O)CCO.CP1CC1(C)F → CP1C[C@]1(F)C[C@](C)(O)CCO: -20.2 ± 0.8
C=C/C=C/[SiH3].CC1(SS)CO1 → C/C=C\[C@H]([SiH3])C[C@@]1(SS)CO1: -19.9 ± 0.8
C=Cc1cc(=O)so1.C=NCCS → C=C[C@H]1OSC(=O)[C@@H]1C/N=C/CS: -12.0 ± 0.9
BrC1=NCCO1.O=C=C1CC1F → O=C[C@]1([C@]2(Br)N=CCO2)C[C@@H]1F: -35.2 ± 0.8
C/C=C/Cl.CNSC(=O)O → CC(CCl)N(C)SC(=O)O: -18.0 ± 0.7
N#CC1CC1.[PH2]#[N+]/C=C/[S-] → N=C([PH]#[N+]/C=C/[S-])C1CC1: -8.7 ± 0.7
C#C/C=C/OC.CC1=CC1C=S → C#CCC(OC)S/C=C1C=C\1C: -15.1 ± 0.8
C=NC/N=C\Cl.S/C=C1/CN1 → C=N/C=N/[C@H](Cl)[C@]1(CS)CN1: -37.5 ± 0.8
ClC(Br)=C1CC1.O=c1nno[nH]1 → ClC(Br)C1(Oc2nnon2)CC1: -33.9 ± 0.8
C/N=N/C(F)=S.C=CCNCl → C=NN(CCCNCl)C(F)=S: -32.6 ± 0.8
ClC1(Cl)C=C1.Oc1ccco1 → ClC1(Cl)CC1Oc1ccco1: -31.0 ± 0.8
C1=C[C@@H]2C[C@H]1O2.O=C(F)CF → F/C=C(/F)O[C@H]1C[C@@H]2C[C@H]1O2: -4.0 ± 0.8
BN1SC1F.C#C/C(CC)=N\N1OO1 → C#C[C@H](CC)N(BN1S[C@H]1F)N1OO1: -44.4 ± 1.0
NC(O)C#CS.Oc1cs[nH]c1=S → N[C@H](O)/C(=C\S)[C@@H]1SNC(=S)C1=O: -32.4 ± 0.9
C=C(F)ONC.FC1=CN=[PH]=C1F → CNO[C@H](F)C[C@H]1N=PC(F)=C1F: -29.5 ± 0.9
O/C(F)=C/S.[C-]#[N+]C(=O)OCl → O=C(N[C]C(S)C(=O)F)OCl: -18.2 ± 0.8
C=C(C)PCC.CNC(O)C=S → CCPC(C)CS/C=C(\O)NC: -31.3 ± 0.8
C#CCl.CS/C(N)=C\O → CSC(N)(C=O)/C=C/Cl: -50.1 ± 0.6
C=C(F)ONC.FC1=CN=[PH]=C1F → CNOC(C)(F)P1=NC=C(F)C=1F: -30.1 ± 0.9
ClC1(Cl)C=C1.Oc1ccco1 → O[C@H]1C=C[C@H](C2=CC2(Cl)Cl)O1: -12.4 ± 0.8
C#CC(=C)OC.O=CC=C=S → C=C(OC)C(=C)SC#CC=O: -20.0 ± 0.8
CC(O)/C=C/O.CN(C)/N=C\N → C[C@H](O)[C@@H](C=O)[C@@H](N)NN(C)C: -17.2 ± 0.8
C/C=C\C1C=C1.CNCC(C)=N → CN/C=C(/C)NC(C)CC1C=C1: -15.2 ± 0.8
CCN=S.CSN(N)CF → CCNSNN(CF)SC: -27.6 ± 2.1
BC#CC1CN1.OC1=C(Br)CO1 → B/C=C(\[C@H]1CN1)[C@@]1(Br)COC1=O: -61.3 ± 0.8